Calculated reactions, lowest barriers found (gas phase, no zero-point energy; reactants and products apart; machine-learned potential, ±0.8 kcal/mol)

Reactions of CBC.CC/C=C\C(=O)OC
  CC/C=C\C(OC)OB(C)C   Ea = 8.5 kcal/mol, ΔE = -32.9 kcal/mol
  CC/C=C\C=O.COB(C)C   Ea = 18.0 kcal/mol, ΔE = -25.4 kcal/mol
  CB[C@H](C(=O)OC)[C@@H](C)CC   Ea = 18.2 kcal/mol, ΔE = -22.4 kcal/mol
  CBCC(/C=C(\O)OC)CC   Ea = 52.4 kcal/mol, ΔE = 5.8 kcal/mol

Reactions of C=CO.COC(=O)/C=C/c1cccs1
  COC(=O)CC(CC=O)c1cccs1   Ea = 26.1 kcal/mol, ΔE = -27.0 kcal/mol
  C=COC(CC(=O)OC)c1cccs1   Ea = 45.7 kcal/mol, ΔE = -11.1 kcal/mol
  C=COC(=O)/C=C/c1cccs1.CO   Ea = 47.3 kcal/mol, ΔE = 4.8 kcal/mol